Calculated reactions, lowest barriers found (electronic energies, gas phase; reactants and products apart; closed-shell steps only; machine-learned potential)

reaction, barrier, reaction energy (kcal/mol)
C=C=c1ocnc1=C.N=CC(=N)C=S -> C=C1NC(C(=N)C=S)Cc2ncoc21 | 11.9 ± 1.0 | -67.5 ± 1.0
C=CC(C=C=S)OC -> CO[C@@H]1[C@H]2CC(=S)[C@H]21 | 27.7 ± 0.6 | 4.4 ± 0.6
C=CC(C=C=S)OC -> C/C=C/C=C=S.C=O | 44.4 ± 0.6 | 3.4 ± 0.6
C=CC(C=C=S)OC -> C=CC1C=C(S)CO1 | 52.0 ± 0.6 | -21.0 ± 0.6
C=CC(C=C=S)OC -> COC1C=CC(=S)C1 | 53.1 ± 0.6 | -29.3 ± 0.6
CCOCN(C)C(O)CC -> CC.CCOCN(C)C=O | 82.7 ± 0.7 | -0.4 ± 0.7
CC(C)N1O/C1=N\S -> CC(C)N1C(=O)N1S | 11.1 ± 2.1 | -18.5 ± 0.6